Calculated reactions and barriers (gas phase, electronic energies; reactants and products apart; closed-shell steps only; from a machine-learned potential)

Br[C:3]1=[CH:4][C@H]2C[C@H]21.CN(C)[C:1]#C[SH:2]>>CN(C)[C:1](=C=[S:2])[C@:3]1(Br)[C@@H]2C[C@@H]2[CH2:4]1
broken S2-H5; formed C1-C3, H5-C4
barrier 17.2 ± 0.9 kcal/mol   ΔE -50.7 ± 0.8 kcal/mol

Br[C:3]1=[CH:4][C@@H]2C[C@@H]21.CN(C)[C:1]#C[SH:2]>>CN(C)[C:1](=C=[S:2])[C@@H:4]1[C@@H]2C[C@@H]2[C@H:3]1Br
broken S2-H5; formed C1-C4, H5-C3
barrier 19.8 ± 0.8 kcal/mol   ΔE -50.1 ± 0.8 kcal/mol

FC(F)[C@@H]1CCC=C[C@H:1]1[C@@H:2]1C[O:3]1>>FC(F)C1CCC=C/[C:1]1=[CH:2]\C[OH:3]
broken C1-H4, C2-O3; formed O3-H4
barrier 62.0 ± 0.8 kcal/mol   ΔE -12.6 ± 0.8 kcal/mol

FC(F)[C@@H]1CCC=C[C@H]1[C@@H:1]1[CH2:2][O:3]1>>FC(F)[C@@H]1CCC=C[C@H]1[C:1]([CH3:2])=[O:3]
broken C1-H4, C2-O3; formed C2-H4
barrier 62.9 ± 2.2 kcal/mol   ΔE -27.9 ± 0.8 kcal/mol

FC(F)[C@@H]1CCC=C[C@H]1[C@@H:1]1[CH2:2][O:3]1>>FC(F)[C@@H]1CCC=C[C@H]1[CH2:1][CH:2]=[O:3]
broken C1-O3, C2-H4; formed C1-H4
barrier 64.0 ± 2.2 kcal/mol   ΔE -20.4 ± 0.8 kcal/mol

FC(F)[C@@H]1CC[CH:1]=C[C@H:2]1[C@@H:3]1[CH2:4][O:5]1>>FC(F)[C@@H]1CC[C@@H:1]([CH2:4][CH:3]=[O:5])C=[CH:2]1
broken C2-C3, C4-O5; formed C1-C4
barrier 66.1 ± 0.8 kcal/mol   ΔE -20.6 ± 0.8 kcal/mol

CC(N(C)[CH3:2])=[C:1]=S>>C/C([N+](C)=[CH2:2])=[CH:1]\[S-]
broken C2-H3; formed C1-H3
barrier 31.1 ± 0.5 kcal/mol   ΔE +6.2 ± 0.5 kcal/mol

C[C:1](=C=[S:2])[N:3](C)[CH3:4]>>C[C:1]#C[SH:2].C[N:3]=[CH2:4]
broken C1-N3, C4-H5; formed S2-H5
barrier 48.3 ± 0.5 kcal/mol   ΔE +26.3 ± 0.5 kcal/mol

C[C:1](=[C:2]=[S:3])[N:4](C)C>>C[C:1]1=[C:2]([N:4](C)C)[S:3]1
broken C1-N4; formed C1-S3, C2-N4
barrier 49.9 ± 0.5 kcal/mol   ΔE +18.4 ± 0.5 kcal/mol

CN(C)C([CH3:1])=[C:2]=S>>CN(C)C(=[CH2:1])[CH:2]=S
broken C1-H3; formed C2-H3
barrier 55.2 ± 0.5 kcal/mol   ΔE -6.1 ± 0.5 kcal/mol

CC(=[C:1]=S)[N:2](C)[CH3:3]>>C/C([C:1](=S)[CH3:3])=[N:2]\C
broken N2-C3; formed C1-C3
barrier 70.7 ± 2.1 kcal/mol   ΔE -20.7 ± 0.5 kcal/mol

CN(C)C([CH3:1])=[C:2]=[S:3]>>CN(C)C1=[C:2]([SH:3])[CH2:1]1
broken C1-H4; formed C1-C2, S3-H4
barrier 75.8 ± 0.5 kcal/mol   ΔE +24.0 ± 0.5 kcal/mol

F/C(=C1\C[NH:3]1)[CH2:2][NH2:1]>>FC(C1=[N:3]C1)=[CH2:2].[NH3:1]
broken N1-C2, N3-H4; formed N1-H4
barrier 40.0 ± 0.5 kcal/mol   ΔE +7.4 ± 0.5 kcal/mol

NC/C(F)=[C:1]1/[CH2:2][NH:3]1>>NCC(F)=[C:1]=[N:3][CH3:2]
broken C1-C2, N3-H4; formed C2-H4
barrier 59.4 ± 0.5 kcal/mol   ΔE -7.8 ± 0.5 kcal/mol

N[CH2:1]/C(F)=C1/C[NH:2]1>>N/[CH:1]=C(/F)[C-]1C[NH2+:2]1
broken C1-H3; formed N2-H3
barrier 66.3 ± 0.5 kcal/mol   ΔE +29.9 ± 0.5 kcal/mol

NC/[C:1](F)=[C:2]1/C[NH:3]1>>NC[C@@:1]1(F)[C@@H:2]2C[N:3]12
broken N3-H4; formed C1-N3, C2-H4
barrier 68.0 ± 0.6 kcal/mol   ΔE -1.1 ± 0.5 kcal/mol

OC1=C[CH:1]([Br:2])C[CH2:3]1>>OC1=[CH:3]C[CH:1]=C1.[BrH:2]
broken C1-Br2, C3-H4; formed Br2-H4
barrier 26.7 ± 0.5 kcal/mol   ΔE +19.1 ± 0.5 kcal/mol

O[C:1]1=C[CH:2]([Br:3])CC1>>O[C:1]1([Br:3])C=[CH:2]CC1
broken C2-Br3; formed C1-Br3
barrier 28.2 ± 0.5 kcal/mol   ΔE +1.5 ± 0.5 kcal/mol

OC1=C[CH:1]([Br:2])[CH2:3]C1>>OC1=C[CH2:1][CH:3]([Br:2])C1
broken C1-Br2, C3-H4; formed C1-H4, Br2-C3
barrier 61.2 ± 0.5 kcal/mol   ΔE +1.9 ± 0.5 kcal/mol

C1=C[C@@H:1]([C@H:2]2C[O:3]2)CCC1>>C1=C/[C:1](=[CH:2]/C[OH:3])CCC1
broken C1-H4, C2-O3; formed O3-H4
barrier 59.8 ± 0.4 kcal/mol   ΔE -14.9 ± 0.4 kcal/mol

C1=C[C@H]([C@@H:1]2[CH2:2][O:3]2)CCC1>>C1=CC([CH2:1][CH:2]=[O:3])CCC1
broken C1-O3, C2-H4; formed C1-H4
barrier 60.7 ± 2.0 kcal/mol   ΔE -21.4 ± 0.4 kcal/mol

C1=C[C@@H]([C@H:1]2[CH2:2][O:3]2)CCC1>>C1=CC([C:1]([CH3:2])=[O:3])CCC1
broken C1-H4, C2-O3; formed C2-H4
barrier 62.2 ± 2.0 kcal/mol   ΔE -28.4 ± 0.4 kcal/mol

C([CH2:3][CH:2]1CCCC=[CH:1]1)#[CH:4]>>C(=[CH2:3])=[CH2:4].C1=[C:1]=[CH:2]CCC1
broken C1-H5, C2-C3; formed C4-H5
barrier 80.5 ± 0.4 kcal/mol   ΔE +64.7 ± 0.4 kcal/mol

C([CH2:3]C1CCC[CH:1]=[CH:2]1)#[CH:4]>>C1=[CH:3][C@@H]2CCC[CH2:1][C@@H:2]2[CH:4]=1
broken C3-H5; formed C1-H5, C2-C4
barrier 80.9 ± 2.0 kcal/mol   ΔE +35.7 ± 2.0 kcal/mol

C#CCC1[CH:1]=C[CH2:4][CH2:3][CH2:2]1>>C#CCC([CH2:1]C=[CH2:4])[CH:2]=[CH2:3]
broken C2-H5, C3-C4; formed C1-H5
barrier 90.0 ± 0.4 kcal/mol   ΔE +23.4 ± 0.4 kcal/mol

C[CH:3]([C@H:2]1C=[CH:1]CC[C@@H]1CO)[CH3:4]>>C[CH:3]=[CH2:4].OCC1CC[CH2:1]C=[CH:2]1
broken C2-C3, C4-H5; formed C1-H5
barrier 63.8 ± 0.5 kcal/mol   ΔE +23.6 ± 0.4 kcal/mol

CC(C)[C@@H]1[C@@H](C[OH:3])CC[CH:1]=[CH:2]1>>CC(C)[C@@H]1[C@@H]2CC[CH2:1][C@H:2]1[O:3]C2
broken O3-H4; formed C1-H4, C2-O3
barrier 64.1 ± 0.4 kcal/mol   ΔE -9.1 ± 0.5 kcal/mol

C[CH:3](C)[C@@H:2]1[C@@H](CO)CCC=[CH:1]1>>C[C:3](C)=[CH:2]C(CO)CCC=[CH2:1]
broken C1-C2, C3-H4; formed C1-H4
barrier 77.5 ± 0.5 kcal/mol   ΔE +19.9 ± 0.5 kcal/mol

CC(C)[C@H]1C=CCC[C@@H:1]1[CH2:2][OH:3]>>CC(C)C1C=CCC[CH2:1]1.[CH2:2]=[O:3]
broken C1-C2, O3-H4; formed C1-H4
barrier 91.4 ± 0.5 kcal/mol   ΔE +18.6 ± 0.4 kcal/mol